Calculated relative energies of isomers, kcal/mol (electronic energies, gas phase; best shapes found; machine-learned potential)

Cc1ccc(CC2CC2)o1 < CC(=O)CC#CCC1CC1 < C=C(O)CC#CCC1CC1
0.0, 29.9 ± 0.4, 41.9 ± 0.4

CS/C=C\C(=O)CF < [CH2-][S+]1CC=C(CF)O1 < CS(=O)CC#CCF < C=C=C(CF)OSC < C[S+](O)[CH-]C#CCF < [CH2-][S+](O)CC#CCF
0.0, 39.9 ± 0.6, 43.2 ± 0.6, 46.5 ± 0.6, 63.7 ± 0.6, 73.0 ± 0.6

CC#CC#N < N#CC1=CC1 < [C-]#[N+]C#CC
0.0, 24.3 ± 0.3, 29.0 ± 0.3

CC(=O)C1(OO)N=C(N)CN1 < C[C@]1(O)OO[C@]12N=C(N)CN2 < CC(=O)[C@]12NC[C@](N)(N1)OO2 < CC(=O)/C(=N\CC(=N)N)OO
0.0, 6.1 ± 0.8, 13.3 ± 0.8, 14.5 ± 0.8

C=C(C)CCC(=O)CC < C=C(CC)OC1(C)CC1 < CC[C@]1(C)O[C@]2(C)C[C@H]12
0.0, 25.6 ± 0.4, 31.0 ± 0.4

C/N=C(\C)CC(=O)F < C/N=C(\C)C1(F)CO1 < CN1O[C@]2(F)C[C@]12C
0.0, 37.0 ± 0.6, 85.0 ± 0.6

CCCN(C)C(=O)C(C)C < C=C(C)C(O)N(C)CCC < CCCN(C)[C@]1(O)C[C@H]1C
0.0, 30.5 ± 0.7, 35.4 ± 0.7

CNC(C#N)NC(O)=S < C/N=C/C(=N/O)C(N)=S < CNC1NC(=S)/C1=N\O < C/[NH+]=C/C(=N/O)C(=N)[S-] < CNC1N=C(S)/C1=N\O < C[NH2+]C1N=C([S-])/C1=N\O < CNC1NC(S)=C1N=O
0.0, 41.1 ± 0.6, 54.5 ± 0.6, 58.7 ± 0.7, 65.5 ± 0.6, 80.0 ± 0.6, 80.9 ± 0.6

OCC#Cc1cccs1 < C(=C1/CO1)/c1cccs1 < OC=C=C=C1CC=CS1 < C(=C1CO1)=C1CC=CS1 < C=C=CC(=S)C#CCO < OC=C=C=C=C/C=C\S
0.0, 5.2 ± 0.6, 23.7 ± 0.6, 41.1 ± 0.6, 49.2 ± 0.6, 49.2 ± 0.7

FC1(C(=S)Br)CCCN1 < F[C@]12CCCN[C@@]1(Br)S2 < F[C@]1(Br)S[C@]12CCCN2 < C=CCC(N)(F)C(=S)Br
0.0, 5.9 ± 0.6, 6.8 ± 0.6, 12.7 ± 0.6